Lowest calculated barriers found (gas phase, no zero-point energy; reactants and products apart; from a machine-learned potential)

reactant: CCC(=C=O)/C=C/C(C)Cl
product: CCC1=C[C@@H]([C@@H](C)Cl)C1=O
reaction energy: -1.4 ± 0.7 kcal/mol
barrier: 28.8 ± 0.7 kcal/mol

reactant: CCC(=C=O)/C=C/C(C)Cl
product: C/C=C/C=C(\CC)C(=O)Cl
reaction energy: -13.8 ± 0.7 kcal/mol
barrier: 36.0 ± 0.7 kcal/mol

reactant: CCC(=C=O)/C=C/C(C)Cl
product: C/C=C(C=O)\C=C\C(C)Cl
reaction energy: -1.9 ± 0.7 kcal/mol
barrier: 67.4 ± 0.7 kcal/mol

reactant: CCC(=C=O)/C=C/C(C)Cl
product: C=C.CC(Cl)/C=C/C#CO
reaction energy: 58.7 ± 0.7 kcal/mol
barrier: 73.6 ± 0.7 kcal/mol

reactant: CCC(=C=O)/C=C/C(C)Cl
product: C[C@@H](Cl)[C@H]1CCC(=C=O)C1
reaction energy: -11.3 ± 0.7 kcal/mol
barrier: 109.7 ± 0.7 kcal/mol

---

reactant: C[C@@H]1S[C@]1(O)C=S
product: C=CS/C(O)=C\S
reaction energy: 11.0 ± 0.5 kcal/mol
barrier: 37.4 ± 0.5 kcal/mol

reactant: C[C@@H]1S[C@]1(O)C=S
product: C/C(S)=C(/O)C=S
reaction energy: -7.9 ± 0.5 kcal/mol
barrier: 37.7 ± 0.5 kcal/mol

reactant: C[C@@H]1S[C@]1(O)C=S
product: CC(S)C(=O)C=S
reaction energy: -2.6 ± 0.5 kcal/mol
barrier: 38.9 ± 0.5 kcal/mol

reactant: C[C@@H]1S[C@]1(O)C=S
product: CC(S)C(O)=C=S
reaction energy: 13.1 ± 0.5 kcal/mol
barrier: 40.0 ± 2.1 kcal/mol

reactant: C[C@@H]1S[C@]1(O)C=S
product: CC(O)(C=S)C=S
reaction energy: 6.2 ± 0.5 kcal/mol
barrier: 50.2 ± 0.5 kcal/mol

reactant: C[C@@H]1S[C@]1(O)C=S
product: C=CC(O)(S)C=S
reaction energy: 9.4 ± 0.5 kcal/mol
barrier: 64.4 ± 0.5 kcal/mol

---

reactant: CC#CCN(Br)N(C)O
product: C/N=N\Br.C=C=C(C)O
reaction energy: -25.1 ± 0.6 kcal/mol
barrier: 43.6 ± 0.6 kcal/mol

---

reactant: O=C1OC2(CO2)OC=C1F
product: O=CC1(F)CC(=O)OC1=O
reaction energy: -46.1 ± 0.7 kcal/mol
barrier: 39.0 ± 0.7 kcal/mol

reactant: O=C1OC2(CO2)OC=C1F
product: O=C1CO1.O=C=C(F)C=O
reaction energy: 35.5 ± 0.7 kcal/mol
barrier: 39.1 ± 0.7 kcal/mol

reactant: O=C1OC2(CO2)OC=C1F
product: O=C1COC(=O)C(F)=CO1
reaction energy: -22.5 ± 0.7 kcal/mol
barrier: 51.1 ± 0.7 kcal/mol

reactant: O=C1OC2(CO2)OC=C1F
product: O=CC1OC=C(F)C(=O)O1
reaction energy: -13.4 ± 0.7 kcal/mol
barrier: 53.7 ± 0.8 kcal/mol

reactant: O=C1OC2(CO2)OC=C1F
product: O=C=C(F)C1OCC(=O)O1
reaction energy: -4.2 ± 0.7 kcal/mol
barrier: 58.4 ± 0.7 kcal/mol

---

reactant: CC(F)[SiH2]N.Oc1nnon1
product: C[C@@H](F)[Si@@H](N)Oc1nnon1.[H][H]
reaction energy: -24.0 ± 0.8 kcal/mol
barrier: 30.3 ± 0.8 kcal/mol

reactant: CC(F)[SiH2]N.Oc1nnon1
product: CC(F)[SiH2]Nc1nnon1.O
reaction energy: -9.7 ± 0.8 kcal/mol
barrier: 49.9 ± 0.8 kcal/mol

---

reactant: CN(/C=C/C1CO1)CP(C)C
product: CN(C/C=C\C=O)CP(C)C
reaction energy: -17.3 ± 0.8 kcal/mol
barrier: 40.3 ± 0.8 kcal/mol